Calculated relative energies of isomers, kcal/mol (gas phase, electronic energies; best shapes found)

CBOCC(=O)CC < C[BH-]1[OH+]CC(=O)C1C < C[BH-]1[OH+]C=C(O)C1C < C[OH+][BH-](C)C(C)=C=O < C=C[BH-](C)[OH+]CC=O
0.0, 27.1 ± 0.6, 40.8 ± 0.6, 41.6 ± 0.6, 51.5 ± 0.6

OCCC(F)Cl < OCC(F)CCl < OCC(Cl)CF
0.0, 0.8 ± 0.4, 1.0 ± 0.4

C=CC(C)P/C=C/C=N\O < C[C@@H]1[C@@H]2C[C]N(O)P2[C@@H]1C < C[C@H]1[C@@H](C)P[C@H]1/C=C\N=O < C[C@H]1[C@@H](C)P[C@H]1C=C=NO
0.0, 9.8 ± 0.7, 10.8 ± 0.7, 13.6 ± 0.7

CC1(C)CC[OH+]C1 < CC(C)CCC=[OH+] < C[C+](C)CCCO < CC(C)C[CH+]CO
0.0, 7.4 ± 0.3, 12.2 ± 0.3, 25.1 ± 0.3

COC1=C(C(=O)F)CPC1 < C=C(OC)/C(=C\P)C(=O)F < CO/C(C)=C(/C=P)C(=O)F
0.0, 22.4 ± 0.7, 22.5 ± 0.7

CC(O)CC(=O)S < CC(O)CC(O)=S < C[C@H]1C[C@@](O)(S)O1
0.0, 4.0 ± 0.5, 20.7 ± 0.5